Calculated reactions, lowest barriers found (gas phase, electronic energies; relative to separate molecules; from a machine-learned potential, ±4 kJ/mol)

Reactant: CS(=O)(=O)CC=O.c1cc[nH]c1
Product: CS(=O)(=O)C[C@@H](O)[C@@H]1C=CN=C1
Reaction energy: -10 kJ/mol
Barrier: 154 kJ/mol

Reactant: CS(=O)(=O)CC=O.c1cc[nH]c1
Product: CS(=O)(=O)/C=C\OC1CC=CN1
Reaction energy: 49 kJ/mol
Barrier: 170 kJ/mol

Reactant: CS(=O)(=O)CC=O.c1cc[nH]c1
Product: CS(=O)(=O)CC(=O)C1C=CCN1
Reaction energy: -11 kJ/mol
Barrier: 190 kJ/mol

Reactant: CS(=O)(=O)CC=O.c1cc[nH]c1
Product: O=CCS(=O)(=O)CC1C=CCN1
Reaction energy: 23 kJ/mol
Barrier: 271 kJ/mol

Reactant: CS(=O)(=O)CC=O.c1cc[nH]c1
Product: CS(=O)(O)(CC=O)c1cc[nH]c1
Reaction energy: 215 kJ/mol
Barrier: 362 kJ/mol